Computed barriers and reaction energies (gas phase, no zero-point energy; reactants and products apart; closed-shell steps only)

C=C1C[C:1](C)([OH:2])[C:3]1=C=[C:4]=O → C=C(C[C:1](C)=[O:2])[C:3]#C[CH:4]=O (rearrangement): broken C1–C3, O2–H5; formed C4–H5; barrier 42 ± 1 kcal/mol, ΔE = -12 ± 1 kcal/mol

C[C:2]1([OH:3])CC(=[CH2:1])[C:4]1=C=C=O → C[C:2](CC([CH3:1])=[C:4]=C=C=O)=[O:3] (rearrangement): broken C2–C4, O3–H5; formed C1–H5; barrier 49 ± 2 kcal/mol, ΔE = -10 ± 1 kcal/mol

C=C1C[C:1](O)([CH3:2])[C:3]1=C=[C:4]=O → C=C(C[C:1](O)=[CH2:2])[C:3]#C[CH:4]=O (rearrangement): broken C1–C3, C2–H5; formed C4–H5; barrier 50 ± 1 kcal/mol, ΔE = -1 ± 1 kcal/mol

CC1(O)C[C:2](=[CH2:1])[C:3]1=C=[C:4]=O → CC(O)(C[C:2]#[CH:1])[C:3]#C[CH:4]=O (rearrangement): broken C1–H5, C2–C3; formed C4–H5; barrier 61 ± 1 kcal/mol, ΔE = 16 ± 1 kcal/mol

CC1(O)CC(=[CH2:1])C1=C=C=[O:2] → CC1(O)CC2=C1C#C[O:2][CH2:1]2 (ring closure (ring of 6)): formed C1–O2; barrier 69 ± 1 kcal/mol, ΔE = 65 ± 1 kcal/mol

C=C1C(=C=C=O)[C:2](C)([OH:3])[CH2:1]1 → C=C(C(=C=C=O)[C:2](C)=[O:3])[CH3:1] (rearrangement): broken C1–C2, O3–H4; formed C1–H4; barrier 76 ± 1 kcal/mol, ΔE = -16 ± 1 kcal/mol

CC(C)/[CH:1]=C/C=[O+]\[BH3-:2] → CC(C)[CH2:1]/C=C\O[BH2:2] ([1,5] hydrogen shift): broken B2–H3; formed C1–H3; barrier 14 ± 1 kcal/mol, ΔE = -36 ± 1 kcal/mol

C/[CH:1]=[C:2]1\CC1[C:3](O)=[C:4]=O → C[C@@H:1]1[C@@:2]23C[C@@H]2[C@@:3]3(O)[C:4]1=O (rearrangement): formed C1–C4, C2–C3; barrier 32 ± 1 kcal/mol, ΔE = 5 ± 1 kcal/mol

O[C@@H]1C[C@@H:2](C#C[OH:1])[O:3]1 → OC(C[CH:2]=C=C=[O:1])[OH:3] (rearrangement): broken O1–H4, C2–O3; formed O3–H4; barrier 42 ± 1 kcal/mol, ΔE = -27 ± 1 kcal/mol

OC#C[C@@H]1C[C@@H:1]([OH:2])[O:3]1 → OC#CC(C[CH:1]=[O:2])[OH:3] (rearrangement): broken C1–O3, O2–H4; formed O3–H4; barrier 42 ± 1 kcal/mol, ΔE = -12 ± 1 kcal/mol

OC#C[C@@H:1]1[CH2:2][C@@H:3](O)[O:4]1 → OC#C[CH:1]=[CH2:2].O[CH:3]=[O:4] (retro-[2+2] cycloaddition): broken C1–O4, C2–C3; barrier 46 ± 1 kcal/mol, ΔE = -9 ± 1 kcal/mol

OC#C[C@@H:1]1[CH2:2][C@@H:3](O)[O:4]1 → OC#C[CH:1]=[O:4].O[CH:3]=[CH2:2] (retro-[2+2] cycloaddition): broken C1–C2, C3–O4; barrier 57 ± 1 kcal/mol, ΔE = 11 ± 1 kcal/mol

O[C:1]#C[C@@H:2]1C[C@@H:3](O)[O:4]1 → O[CH:1]=C=[CH:2]C[C:3](O)=[O:4] (rearrangement): broken C2–O4, C3–H5; formed C1–H5; barrier 61 ± 1 kcal/mol, ΔE = -44 ± 1 kcal/mol

O[C@@H]1C[C@@H]([C:2]#C[OH:1])O1 → O[C@@H]1C[C@@H]([CH:2]=C=[O:1])O1 (rearrangement): broken O1–H3; formed C2–H3; barrier 61 ± 1 kcal/mol, ΔE = -32 ± 1 kcal/mol

CO[C:1]1(C)C[CH:2]=C[S:3]1 → CO[C@:1]1(C)C[C@H:2]1C=[S:3] ([1,3] shift of a group): broken C1–S3; formed C1–C2; barrier 53 ± 1 kcal/mol, ΔE = 25 ± 1 kcal/mol

CO[C:1]1(C)[CH2:2]C=C[S:3]1 → CO/[C:1](C)=[CH:2]\C=C/[SH:3] (rearrangement): broken C1–S3, C2–H4; formed S3–H4; barrier 58 ± 1 kcal/mol, ΔE = 16 ± 1 kcal/mol

CO[C:1]1([CH3:2])C[CH:3]=C[S:4]1 → CO[C:1](C[CH2:3]C=[S:4])=[CH2:2] (rearrangement): broken C1–S4, C2–H5; formed C3–H5; barrier 68 ± 1 kcal/mol, ΔE = 17 ± 1 kcal/mol

CO[C:1]1(C)[CH2:2]C=C[S:3]1 → CO[CH:1](C)/[CH:2]=C\C=[S:3] (rearrangement): broken C1–S3, C2–H4; formed C1–H4; barrier 69 ± 1 kcal/mol, ΔE = 19 ± 1 kcal/mol

CO[C:1]1(C)[CH2:2][CH:3]=C[S:4]1 → CO/[C:1](C)=[CH:2]/[CH2:3]C=[S:4] (rearrangement): broken C1–S4, C2–H5; formed C3–H5; barrier 75 ± 1 kcal/mol, ΔE = 17 ± 1 kcal/mol

NC1(Cl)[CH:1]=C[N:2]1[O:3][SH:4] → NC1(Cl)[CH:1]([SH:4]=[O:3])C=[N:2]1 ([2,3] sigmatropic shift): broken N2–O3; formed C1–S4; barrier 10 ± 1 kcal/mol, ΔE = -36 ± 1 kcal/mol

N[C:1]1(Cl)C=C[N:2]1OS → N/[C:1](Cl)=C/C=[N:2]/OS (ring opening): broken C1–N2; barrier 11 ± 1 kcal/mol, ΔE = -27 ± 1 kcal/mol

N[C:1]1(Cl)C=C[N:2]1OS → N/[C:1](Cl)=C\C=[N:2]\OS (ring opening): broken C1–N2; barrier 13 ± 1 kcal/mol, ΔE = -31 ± 1 kcal/mol

C[C:3](OCCl)=[S:4].O/[N:2]=C1\CC1=[CH2:1] → C[C:3]1(OCCl)[CH2:1]C2=C(C2)[N:2](O)[S:4]1 ([4+2] cycloaddition): formed C1–C3, N2–S4; barrier 32 ± 1 kcal/mol, ΔE = 7 ± 1 kcal/mol

C=C1C/[C:1]1=N\[OH:2].C[C:3](OCCl)=[S:4] → C=C1C[C@@:1]1(N=[O:2])[C@:3](C)(OCCl)[SH:4] (addition): broken O2–H5; formed C1–C3, H5–S4; barrier 34 ± 2 kcal/mol, ΔE = -7 ± 1 kcal/mol

CN(O)/C([S:3][C:2](CN)=[CH2:1])=[N:4]/C → CN(O)C(=[S:3])[NH:4]C.NC[C:2]#[CH:1] (fragmentation): broken C1–H5, C2–S3; formed N4–H5; barrier 56 ± 1 kcal/mol, ΔE = 21 ± 1 kcal/mol

C=C(CN)S/C(=N\C)[N:1]([CH3:2])[OH:3] → C=C(CN)S/C(=N\C)[N:1]=[CH2:2].[OH2:3] (loss of water): broken N1–O3, C2–H4; formed O3–H4; barrier 61 ± 1 kcal/mol, ΔE = -20 ± 1 kcal/mol

C=CC1([SH:1])C[PH:2][C:3]1=O → C=CC1(C[PH2:2])[S:1][C:3]1=O (rearrangement): broken S1–H4, P2–C3; formed S1–C3, P2–H4; barrier 51 ± 1 kcal/mol, ΔE = 4 ± 1 kcal/mol

O=C1PCC1([CH:2]=[CH2:1])[SH:3] → O=C1PC[C@@]12[C@@H:2]([CH3:1])[S:3]2 (rearrangement): broken S3–H4; formed C1–H4, C2–S3; barrier 53 ± 1 kcal/mol, ΔE = -7 ± 1 kcal/mol

C=C[C:1]1(S)[CH2:2][PH:3][C:4]1=O → C=C[C:1](S)=[CH2:2].O=[C:4]=[PH:3] (retro-[2+2] cycloaddition): broken C1–C4, C2–P3; barrier 53 ± 1 kcal/mol, ΔE = 15 ± 1 kcal/mol

C=C[C:1]1(S)C(=O)P[CH2:2]1 → C=C[C:1](=[SH+])C([O-])=[PH]=[CH2:2] (ring opening): broken C1–C2; barrier 56 ± 2 kcal/mol, ΔE = 40 ± 1 kcal/mol

C=C[C:1]1([SH:2])C(=O)P[CH2:3]1 → C=C[C:1](C(=O)P[CH3:3])=[S:2] (rearrangement): broken C1–C3, S2–H4; formed C3–H4; barrier 73 ± 1 kcal/mol, ΔE = -2 ± 1 kcal/mol

C[S:2]C1=[NH+]C=C[CH:1]1[C:3](C)=O → C[S+:2](c1[nH]cc[cH:1]1)[C:3](C)=O ([1,3] shift of a group): broken C1–C3; formed S2–C3; barrier 22 ± 1 kcal/mol, ΔE = 7 ± 1 kcal/mol

CSC1=[NH+:1]C=CC1C(C)=[O:2] → CSC1=[N:1]C=CC1C(C)=[OH+:2] ([1,5] hydrogen shift): broken N1–H3; formed H3–O2; barrier 47 ± 1 kcal/mol, ΔE = 25 ± 1 kcal/mol

CSC1=[NH+]C=CC1C([CH3:1])=[O:2] → CSC1=[NH+]C=CC1C(=[CH2:1])[OH:2] ([1,3] hydrogen shift): broken C1–H3; formed O2–H3; barrier 73 ± 1 kcal/mol, ΔE = 8 ± 1 kcal/mol

BO[CH2:3]C=[NH:4].CSCO[N:1]=[S:2] → BO/[CH:3]=C\[NH:4][S:2][NH:1]OCSC (addition): broken C3–H5; formed N1–H5, S2–N4; barrier 22 ± 1 kcal/mol, ΔE = -17 ± 1 kcal/mol

CC([SiH3])=[C:1]=[C:2](C)C(C)[NH2:3] → C/C([SiH3])=[CH:1]/[C@@:2]1(C)[C@H](C)[NH:3]1 (rearrangement): broken N3–H4; formed C1–H4, C2–N3; barrier 71 ± 1 kcal/mol, ΔE = 0 ± 1 kcal/mol

CC(C(C)[NH2:3])=[C:2]=[C:1](C)[SiH3] → CC1=[C:2]([C@H:1](C)[SiH3])[NH:3][C@H]1C (rearrangement): broken N3–H4; formed C1–H4, C2–N3; barrier 72 ± 1 kcal/mol, ΔE = 0 ± 1 kcal/mol

CC(C(C)[NH2:3])=[C:2]=[C:1](C)[SiH3] → CC1=[C:2]([C@@H:1](C)[SiH3])[NH:3][C@H]1C (rearrangement): broken N3–H4; formed C1–H4, C2–N3; barrier 73 ± 1 kcal/mol, ΔE = 0 ± 1 kcal/mol

CC(N)C(=C=[C:1](C)[SiH3:2])[CH3:3] → CC(N)C(C#[C:1]C)=[CH2:3].[SiH4:2] (fragmentation): broken C1–Si2, C3–H4; formed Si2–H4; barrier 76 ± 1 kcal/mol, ΔE = 30 ± 1 kcal/mol

CC([C:4](C)=[C:3]=[C:1](C)[SiH3:2])[NH2:5] → C[C@H]1[C@H:4](C)[C:3]([SiH3:2])=[C:1](C)[NH:5]1 (rearrangement): broken C1–Si2, N5–H6; formed C1–N5, Si2–C3, C4–H6; barrier 80 ± 1 kcal/mol, ΔE = -30 ± 1 kcal/mol

CC([C:4](C)=[C:3]=[C:1](C)[SiH3:2])[NH2:5] → C[C@H]1[C@@H:4](C)[C:3]([SiH3:2])=[C:1](C)[NH:5]1 (rearrangement): broken C1–Si2, N5–H6; formed C1–N5, Si2–C3, C4–H6; barrier 81 ± 1 kcal/mol, ΔE = -29 ± 1 kcal/mol